[1,3] hydrogen shift, calculated reaction energy (electronic energies, gas phase; closed-shell steps only; from a machine-learned potential)

reaction energy in kcal/mol
O=C1C(S)=NOCC1OCl>>O=C1C(=S)NOCC1OCl  3.4 ± 0.7
N#CC(=N)O>>N#CC(N)=O  -11.6 ± 0.3
C=C=C(N)N(C)C>>C=CC(=N)N(C)C  -23.8 ± 0.5
CSCNC(=O)CN>>CSC/N=C(/O)CN  18.2 ± 0.6
N#CC(N)C(=O)NCCF>>N#CC(N)/C(O)=N\CCF  16.1 ± 0.7
CNC(=O)C(N)c1ccc(OC)cc1>>C/N=C(/O)C(N)c1ccc(OC)cc1  17.4 ± 1.0
CP(C)C(N)C(=O)NCC=O>>CP(C)C(N)/C(O)=N\CC=O  18.7 ± 0.8
CC(=C=O)/N=N/CON>>C=C(C=O)/N=N/CON  3.7 ± 0.6
CC(=O)CNC(=O)CN>>C=C(O)CNC(=O)CN  11.1 ± 0.6
C=[B-]1CC(=O)[O+]=C1F>>C=[B-]1C=C(O)[O+]=C1F  17.3 ± 0.6